Computed reactions and their energies (gas phase, electronic energies; products apart; closed-shell steps only; from a machine-learned potential)

product, reaction energy (kcal/mol)

Start: C=C/C=N\CC=C
C=C/C=N/C=C\C	-10.9 ± 0.5

---

Start: C=NCOCB(C)C
C=[N+](C)[B-](C)(C)C=O	-18.9 ± 0.6
COC/N=C\B(C)C	3.5 ± 0.6
[CH]NCOCB(C)C	35.4 ± 0.6

---

Start: CC(C)CC(C)(C)C
CC(C)(C)CC1CC1.[H][H]	41.3 ± 0.3

---

Start: C#C/C(Cl)=C(/C[SiH3])N=C
[SiH3]CC1=NCC=C=C1Cl	2.9 ± 0.6
C=C=C(Cl)C1(N=C)C[SiH2]1	12.0 ± 0.6
C#C[C@H](Cl)[C@@]1(N=C)C[SiH2]1	17.1 ± 0.7
C=C=C(Cl)/C(=C\[SiH3])N=C	2.5 ± 0.6

---

Start: C=C=C1CN=C(C)C1
C=C=C1CNC(=C)C1	10.0 ± 0.6
C=CC1=CN=C(C)C1	-18.1 ± 0.6
C#C[C@]12CN[C@@]1(C)C2	39.9 ± 0.6

---

Start: C#C/C=C/C=N\C(C)=O
C#CC=C=C/N=C(/C)O	21.7 ± 0.6
C#C[C@H]1[C@H]2N=C(C)O[C@@H]12	8.4 ± 0.6

---

Start: C=C=C(N)/N=C\C
C=C/N=C(/N)C=C	-22.9 ± 0.5
C=C1C(N)=NC1C	-19.0 ± 0.5
C#C/C(N)=N\CC	-6.9 ± 0.5
C=CC(=N)/N=C\C	-22.4 ± 0.5

---

Start: CC/C=C/C=N/CC
CCN/C=C\C1CC1	14.6 ± 0.6
CC/N=C/[C@H]1C[C@@H]1C	7.9 ± 0.6
CCC=C=CNCC	21.8 ± 0.6
C/C=N/C=C\CCC	0.1 ± 0.6
C/C=C\C=C\NCC	2.5 ± 0.6